Computed reactions, easiest found (gas phase, electronic energies; relative to the pair in contact; products in contact; machine-learned potential, ±0.03 eV)

**C=[N+]([O-])[O-].O=Cc1ccco1**

| product | barrier (eV) | reaction energy (eV) |
|---|---|---|
| O=[N+]([O-])CC1C=CO/C1=C\[O-] | 0.72 | 0.37 |
| C[N+](=O)[O-].[O-]/C=C1\C=C=CO1 | 1.28 | 1.19 |
| C=[N+]([O-])O/C(C=O)=C\C=C/[O-] | 2.60 | 0.17 |